Computed reactions, easiest found (gas phase, electronic energies; reactants and products apart; closed-shell steps only; ±0.8 kcal/mol)

CS/C=C(\N)Br.O=C1CNN1S
* CSCC(N)(Br)OC1=CNN1S, energy change +15 kcal/mol; barrier 45 kcal/mol
* CSCC(N)(Br)N1CC(=O)N1S, energy change -21 kcal/mol; barrier 45 kcal/mol
* CS[C@H](O[C@@H]1CNN1S)C(=N)Br, energy change +9 kcal/mol; barrier 60 kcal/mol

CC/N=C/OC(=O)F
* CCN(C=O)C(=O)F, energy change -21 kcal/mol; barrier 24 kcal/mol
* C=C.N=COC(=O)F, energy change +23 kcal/mol; barrier 75 kcal/mol